Substitution at carbon: 6 computed examples (gas phase, no zero-point energy; relative to the pair in contact; products in contact; closed-shell steps only; from a machine-learned potential, ±0.7 kcal/mol)

(barrier, reaction energy; kcal/mol)
C=[N+]([O-])[O-].O=C(Cl)CCl → C=[N+]([O-])OC(=O)CCl.[Cl-]: 4, -23
C=[N+]([O-])[O-].COc1ccc(CBr)cc1 → C=[N+]([O-])OCc1ccc(OC)cc1.[Br-]: 11, -14
C=[N+]([O-])[O-].CN=[N+]=[N-] → CC[N+](=O)[O-].[N-]=[N+]=[N-]: 23, -31
C=[N+]([O-])[O-].CN=[N+]=[N-] → C=[N+]([O-])OC.[N-]=[N+]=[N-]: 25, +4
C=[N+]([O-])[O-].CN(C)/C=C/C(F)F → CC[N+](=O)[O-].C[N-]/C=C/C(F)F: 74, -4
C=[N+]([O-])[O-].COCCC(C)=O → O=N[O-].[CH2-][O+](C)CCC(C)=O: 86, +67